Computed reactions and their energies (gas phase, electronic energies; reactants and products apart; ±0.8 kcal/mol)

# CC(=O)OCOC(F)(F)F.Cl

| product | reaction energy (kcal/mol) |
|---|---|
| CC(O)(Cl)OCOC(F)(F)F | 6.2 |
| CC(=O)Cl.OCOC(F)(F)F | 8.2 |

# COC(=O)CC(C)(C)C.CS

| product | reaction energy (kcal/mol) |
|---|---|
| COC(O)(CC(C)(C)C)SC | 7.4 |
| CO.CSC(=O)CC(C)(C)C | 5.4 |
| CC(C)(C)C.COC(=O)SC | -2.7 |

# CC(F)C(=O)O.CC=C=C=CO

| product | reaction energy (kcal/mol) |
|---|---|
| CC=C=C(C=O)C(O)(O)C(C)F | -22.7 |
| CC=C=C=COC(O)(O)C(C)F | 0.2 |
| C[C@H]1C#C[C@H](O)[C@](O)([C@H](C)F)O1 | 19.4 |